[4+2] cycloaddition: 25 computed examples (gas phase, electronic energies; relative to separate molecules; from a machine-learned potential)

barrier, reaction energy in kcal/mol
FNC1C=C1.O=C=C/C=N/S → O=C1C=CN(S)[C@@H]2[C@H](NF)[C@H]12: 15.3 ± 0.8, -67.4 ± 0.8
C=C/C=C/C.N/C=C\C=C=O → C=C[C@@H]1[C@H](N)C=CC(=O)[C@H]1C: 21.5 ± 0.8, -41.1 ± 0.8
C=CBr.c1ccoc1 → Br[C@@H]1C[C@@H]2C=C[C@H]1O2: 22.9 ± 0.6, -15.2 ± 0.6
C=CC(=C)OC.C=C[SiH3] → COC1=CCCC([SiH3])C1: 23.2 ± 0.6, -42.7 ± 0.6
C=C.C=CC(=C)C → CC1=CCCCC1: 24.0 ± 0.3, -44.7 ± 0.3
C=CCO.c1ccoc1 → OC[C@@H]1C[C@@H]2C=C[C@H]1O2: 25.0 ± 0.4, -13.3 ± 0.4
C=CC(=C)OC.C=CCl → COC1=CCC(Cl)CC1: 25.8 ± 0.6, -43.2 ± 0.6
C=CCl.c1c[nH]cn1 → Cl[C@@H]1C[C@H]2N=C[C@@H]1N2: 26.5 ± 0.6, -6.5 ± 0.6
C#CC=C.c1ccoc1 → C=CC1=C[C@@H]2C=C[C@H]1O2: 27.5 ± 0.4, -14.9 ± 0.4
C=C/C=C\OC.C=CSC → CO[C@@H]1C=CCC[C@@H]1SC: 27.9 ± 0.7, -38.4 ± 0.7
C=CC1CC1.c1ccoc1 → C1=C[C@@H]2O[C@H]1C[C@@H]2C1CC1: 28.0 ± 0.4, -11.9 ± 0.4
C=Cc1ccco1.c1ccncc1 → C1=C[C@@H]2C[C@H](c3ccco3)[C@H]1C=N2: 28.3 ± 1.0, -2.4 ± 0.9
C=CN.c1ccoc1 → N[C@@H]1C[C@H]2C=C[C@@H]1O2: 28.4 ± 0.6, -9.2 ± 0.6
C=CC(N)=O.C=CO → NC1=CCCC(O)O1: 28.5 ± 0.6, -18.8 ± 0.6
C=CC1CO1.c1ccncc1 → C1=C[C@@H]2N=C[C@H]1C[C@@H]2[C@@H]1CO1: 29.6 ± 0.8, -4.7 ± 0.8
C=C[SiH3].Oc1ccccc1 → O[C@]12C=C[C@H](C=C1)C[C@@H]2[SiH3]: 31.7 ± 0.7, 4.7 ± 0.7
C=CC(F)(F)F.Oc1ccccc1 → O[C@]12C=C[C@H](C=C1)[C@@H](C(F)(F)F)C2: 33.2 ± 0.9, 1.0 ± 0.9
C=CC(=O)O.c1cc[nH]c1 → OC1=CC[C@@H]2C=CN[C@@H]2O1: 33.6 ± 0.7, 10.5 ± 0.7
C=CCF.Nc1ccccc1 → N[C@]12C=C[C@H](C=C1)[C@@H](CF)C2: 34.5 ± 0.8, 2.8 ± 0.8
C=CC#CC.Oc1ccccc1 → CC#C[C@@H]1C[C@@H]2C=C[C@H]1C=C2O: 35.7 ± 0.5, 3.2 ± 0.5
C=C.Oc1ccccc1 → OC1=C[C@@H]2C=C[C@H]1CC2: 36.0 ± 0.4, 0.4 ± 0.4
C=CCCO.Nc1ccccc1 → NC1=C[C@@H]2C=C[C@H]1[C@H](CCO)C2: 37.0 ± 0.8, 2.5 ± 0.8
C=Cc1ccco1.c1ccncc1 → C1=C[C@@H]2CC=C3OC=C[C@H]3[C@@H]2N=C1: 40.4 ± 1.0, 8.3 ± 0.9
C=CC=C.C=Cc1ccc(N)cc1 → C=CC1=C[C@@H]2CC=CC[C@]2(N)C=C1: 42.1 ± 1.0, -6.9 ± 0.9
C#N.C=Cc1ccc(Cl)cc1 → C=C[C@]12C=C[C@](Cl)(C=C1)N=C2: 46.9 ± 0.8, 27.5 ± 0.8